Calculated relative energies of isomers, kcal/mol (gas phase, no zero-point energy; best shapes found; from a machine-learned potential, ±0.8 kcal/mol)

N=C=CCc1ccc(F)cc1  0.0
NC=C=Cc1ccc(F)cc1  5.3
NC#CCc1ccc(F)cc1  11.7
N=C=C1CC12C=CC(F)=CC2  47.7

CC(=C=O)C(F)(F)F  0.0
CC#COC(F)(F)F  34.1
C=C[C]OC(F)(F)F  55.9

N=C(N)OC(F)(C#CF)CF  0.0
N/C(=N/O)C(F)=C=C(F)CF  19.8
N/C(=[NH+]\[O-])C(F)=C=C(F)CF  23.2
N=C(NO)C(F)=C=C(F)CF  24.2
NC1(C(F)=C=C(F)CF)NO1  35.8

COC(C)C(=O)C#N  0.0
CO/C(C)=C(\O)C#N  0.4
C=C(OC)C(O)=C=N  31.3
CO/C(C)=C(\[O-])C#[NH+]  46.0